Calculated reactions, lowest barriers found (electronic energies, gas phase; reactants and products apart; closed-shell steps only; machine-learned potential, ±0.6 kcal/mol)

reaction, barrier, reaction energy (kcal/mol)
CCC(O)/C(C)=C/F -> C/C(=C/O)CF.C=C | 63.6 | 25.7
CCC(O)/C(C)=C/F -> C/C(=C\O)CF.C=C | 63.8 | 25.5
CCC(O)/C(C)=C/F -> C/C=C/C(C)=C/F.O | 69.8 | 8.9
CCC(O)/C(C)=C/F -> CC[C@H]1O[C@@]1(C)CF | 72.8 | 9.4
CCC(O)/C(C)=C/F -> C/C=C\F.CCC=O | 84.9 | 15.1
CCC(O)/C(C)=C/F -> C/C(C=O)=C\F.CC | 95.0 | 10.3
CCC(O)/C(C)=C/F -> CCC(O)/C=C(\C)F | 110.7 | -1.7
C#C/N=N\CC.C=CC(Br)CO -> CCN1N=C=CC[C@H]1[C@H](Br)CO | 26.6 | -24.5